Isomers by computed energy, kcal/mol (electronic energies, gas phase; best shapes found; from a machine-learned potential)

| isomer | energy |
|---|---|
| C=C1C=NCC(O)=C1N | 0.0 |
| CC1=CN=CC(=O)C1N | 2.8 ± 0.6 |
| C=C1C=NCC(=O)C1N | 2.9 ± 0.6 |
| C[C@@]12C=NCC(=O)[C@@H]1N2 | 13.7 ± 0.6 |
| C=C/C=N\CC(=O)C=N | 25.2 ± 0.6 |
| C=C=CNCC(=O)C=N | 40.4 ± 0.7 |
| C=C(C=N)/C=N\C[C]O | 76.1 ± 0.6 |

| isomer | energy |
|---|---|
| COC(=O)C/N=C/CO | 0.0 |
| C=N/C(CO)=C(\O)OC | 19.9 ± 0.7 |
| C=N/C(CO)=C(/O)OC | 27.6 ± 0.6 |
| COC1(O)CN=C1CO | 29.4 ± 0.6 |
| CO[C@@]12CN[C@]1(CO)O2 | 48.8 ± 0.7 |

| isomer | energy |
|---|---|
| C=C(C)C=O | 0.0 |
| CC(C)=C=O | 4.3 ± 0.2 |
| CC1CC1=O | 23.7 ± 0.2 |
| CC1=C(O)C1 | 43.5 ± 0.2 |
| CC#COC | 43.9 ± 0.2 |

| isomer | energy |
|---|---|
| CC1CC/C(=C\Br)P1 | 0.0 |
| C[C@@H]1CC[C@@H]2[C@H](Br)P12 | 0.9 ± 0.6 |
| C[C@@H]1CC[C@H]2[C@@H](Br)P12 | 1.1 ± 0.6 |
| C/C=P/C(=C/Br)CC | 16.1 ± 0.6 |
| C/C=P\C(=C\Br)CC | 18.1 ± 0.6 |
| C=C(C)PC(=C)CBr | 18.9 ± 0.6 |
| C/C=C/C/C(P)=C\Br | 21.9 ± 0.6 |
| C=CCCC(=P)CBr | 23.3 ± 0.6 |